Calculated start, saddle point and product (gas phase, electronic energies; machine-learned potential, ±0.5 kcal/mol)

COCCC(=O)F → C=CC(=O)F.CO (loss of methanol)

Start (Å)
C -1.3 1.1 -1.4
O -1.0 0.1 -0.5
C 0.4 -0.0 -0.4
C 0.8 -1.1 0.6
C 0.7 -0.6 2.1
O 1.4 -1.1 3.0
F -0.1 0.4 2.3
H -0.9 0.9 -2.4
H -1.0 2.1 -1.1
H -2.4 1.1 -1.4
H 0.9 1.0 -0.1
H 0.9 -0.3 -1.4
H 0.1 -1.9 0.5
H 1.8 -1.5 0.4

Saddle point (Å), 54.8 kcal/mol above the start
C -1.6 0.9 -0.7
O -0.8 -0.3 -0.9
C 0.7 -0.2 -0.8
C 0.9 -1.0 0.5
C 1.1 -0.3 1.7
O 1.5 -0.7 2.8
F 0.8 1.0 1.6
H -1.4 1.5 -1.6
H -1.2 1.4 0.2
H -2.6 0.6 -0.6
H 0.9 0.9 -0.7
H 1.1 -0.6 -1.7
H -0.6 -0.9 0.1
H 1.4 -2.0 0.4

Product (Å), 12.2 kcal/mol from the start
C -2.3 1.0 -0.9
O -1.6 -0.2 -1.2
C 1.4 -0.4 -0.5
C 1.8 -1.0 0.6
C 1.9 -0.3 1.9
O 2.3 -0.8 2.9
F 1.5 1.0 1.8
H -2.2 1.6 -1.8
H -1.9 1.5 -0.1
H -3.4 0.8 -0.7
H 1.0 0.6 -0.5
H 1.3 -0.9 -1.5
H -1.8 -0.8 -0.4
H 2.2 -2.0 0.6

Changing bonds at start, saddle and product (Å; atoms numbered as listed): O2–C3 1.41, 1.58, 3.10; C4–H13 1.09, 1.57, 3.75; O2–H13 2.46, 1.15, 0.96


C=C1C(F)=C(O)C1C → C=C=C(F)/C(O)=C/C (ring opening)

Start (Å)
C -2.3 -0.2 0.2
C -1.0 0.1 -0.2
C -0.3 1.2 -0.9
F -0.7 2.3 -1.4
C 0.9 0.5 -0.8
O 2.2 0.7 -1.2
C 0.3 -0.7 -0.1
C 0.8 -1.0 1.3
H -3.0 0.6 -0.0
H -2.5 -1.1 0.7
H 2.3 1.6 -1.6
H 0.3 -1.6 -0.7
H 0.2 -1.7 1.8
H 1.9 -1.3 1.3
H 0.8 -0.1 1.9

Saddle point (Å), 39.7 kcal/mol above the start
C -2.5 0.1 0.2
C -1.4 0.2 -0.5
C -0.4 0.9 -1.1
F -0.6 1.9 -2.1
C 0.8 0.5 -0.7
O 2.0 1.1 -0.6
C 0.6 -0.8 -0.1
C 1.3 -1.2 1.2
H -3.1 0.9 0.4
H -2.9 -0.9 0.5
H 1.9 2.0 -0.9
H 0.1 -1.5 -0.7
H 0.6 -1.8 1.8
H 2.2 -1.7 1.0
H 1.5 -0.3 1.8

Product (Å), 9.7 kcal/mol from the start
C -3.0 0.1 -0.5
C -1.8 0.5 -0.7
C -0.6 0.9 -0.9
F -0.3 1.9 -1.8
C 0.6 0.4 -0.2
O 1.7 1.3 -0.1
C 0.7 -0.8 0.4
C 1.9 -1.3 1.1
H -3.7 0.6 0.2
H -3.4 -0.7 -1.1
H 1.5 2.0 -0.7
H -0.1 -1.4 0.3
H 1.6 -1.5 2.2
H 2.3 -2.2 0.7
H 2.7 -0.5 1.1

Bond lengths, start to saddle to product (Å; atoms in order): C2–C7 1.54, 2.19, 3.05


OCCC(O)Cl → Cl.O=CCCO (loss of hydrogen chloride)

Start (Å)
C -0.8 0.6 0.8
O -1.1 0.2 2.1
Cl -2.3 0.6 -0.3
C 0.2 -0.4 0.2
C 0.7 -0.0 -1.1
O 1.8 -0.9 -1.5
H -0.4 1.6 0.7
H -1.7 0.9 2.4
H -0.2 -1.4 0.3
H 1.1 -0.4 0.9
H -0.1 -0.1 -1.9
H 1.1 1.0 -1.2
H 1.5 -1.8 -1.7

Saddle point (Å), 33.3 kcal/mol above the start
C -0.4 0.5 1.0
O -1.4 0.1 1.7
Cl -2.5 1.6 -0.2
C 0.5 -0.4 0.5
C 0.7 -0.2 -1.1
O 1.7 -1.0 -1.6
H -0.4 1.6 0.8
H -2.1 0.8 1.6
H 0.3 -1.4 0.7
H 1.5 -0.2 0.9
H -0.3 -0.4 -1.5
H 0.9 0.8 -1.3
H 1.3 -1.9 -1.8

Product (Å), 6.0 kcal/mol from the start
C -0.6 0.4 0.7
O -1.7 0.0 1.1
Cl -3.2 2.7 1.1
C 0.6 -0.5 0.4
C 0.9 -0.5 -1.1
O 2.1 -1.2 -1.4
H -0.4 1.5 0.4
H -2.7 1.5 1.2
H 0.4 -1.5 0.8
H 1.4 -0.1 0.9
H 0.1 -0.9 -1.6
H 1.1 0.5 -1.5
H 1.9 -2.1 -1.2

Changing bonds at start, saddle and product (Å; atoms numbered as listed): C1–Cl3 1.82, 2.62, 3.51; O2–H8 0.96, 1.02, 1.85; Cl3–H8 2.76, 2.03, 1.30